Computed reactant, transition state and product (gas phase, no zero-point energy; ±0.7 kcal/mol)

C=C[C@](S)(C(=C)C)[C@H](C)O → C=C[C@@]1(S)[C@H](C)OC1(C)C

Start (Å)
C 0.9 -1.6 1.8
C -0.2 -1.0 1.4
C -0.3 0.1 0.3
S -1.1 1.5 1.1
C -1.2 -0.4 -0.8
C -1.1 -1.7 -1.2
C -2.1 0.5 -1.5
C 1.1 0.4 -0.3
C 2.0 1.3 0.6
O 1.0 1.2 -1.5
H 0.9 -2.4 2.6
H 1.9 -1.4 1.4
H -1.1 -1.2 1.9
H -0.3 1.6 2.2
H -1.7 -2.0 -2.0
H -0.5 -2.4 -0.7
H -2.6 0.1 -2.3
H -2.9 0.8 -0.8
H -1.6 1.5 -1.8
H 1.6 -0.5 -0.5
H 3.0 1.3 0.1
H 1.6 2.3 0.6
H 2.1 0.9 1.6
H 0.6 0.6 -2.2

Saddle point (Å), 63.0 kcal/mol above the start
C 0.8 -1.6 2.0
C -0.3 -1.1 1.4
C -0.2 0.1 0.5
S -0.9 1.6 1.3
C -1.0 -0.2 -0.8
C -0.8 -1.4 -1.5
C -2.1 0.7 -1.3
C 1.1 0.3 -0.3
C 2.0 1.4 0.2
O 0.6 0.6 -1.6
H 0.7 -2.4 2.8
H 1.8 -1.3 1.8
H -1.3 -1.4 1.7
H -0.2 1.4 2.4
H -1.5 -1.7 -2.2
H -0.3 -2.2 -0.9
H -2.3 0.5 -2.4
H -3.0 0.5 -0.7
H -1.9 1.8 -1.1
H 1.7 -0.6 -0.3
H 2.9 1.5 -0.4
H 1.5 2.4 0.2
H 2.4 1.2 1.3
H 0.2 -0.6 -1.9

Product (Å), -1.7 kcal/mol from the start
C 0.6 -1.7 2.0
C -0.4 -1.1 1.4
C -0.2 0.1 0.5
S -1.0 1.5 1.3
C -0.6 -0.0 -1.0
C -0.7 -1.5 -1.5
C -1.8 0.8 -1.5
C 1.2 0.4 -0.1
C 2.0 1.6 0.3
O 0.6 0.6 -1.4
H 0.4 -2.5 2.7
H 1.6 -1.4 2.0
H -1.4 -1.4 1.5
H -0.4 1.4 2.5
H -1.6 -1.9 -1.1
H 0.1 -2.0 -1.1
H -1.8 0.7 -2.6
H -2.7 0.4 -1.1
H -1.7 1.9 -1.2
H 1.8 -0.5 -0.1
H 2.9 1.7 -0.3
H 1.4 2.5 0.3
H 2.4 1.4 1.3
H -0.7 -1.5 -2.6

Bond lengths, start to saddle to product (Å; atoms in order): O10–H24 0.96, 1.33, 2.71; C5–O10 2.77, 1.94, 1.45; C6–H24 3.00, 1.36, 1.09